Computed reactions and their energies (gas phase, electronic energies; reactants and products apart; closed-shell steps only)

reactant: C=CCCOC.N#CC1CSC1
product: COCCC(C)N=C=C1CSC1
reaction energy: 21 ± 4 kJ/mol

reactant: C=CCCOC.N#CC1CSC1
product: COCCCCC1(C#N)CSC1
reaction energy: -113 ± 4 kJ/mol

reactant: CCC1=NC(O)(CCl)NC1
product: CC/C(CN)=N/C(=O)CCl
reaction energy: 28 ± 3 kJ/mol

reactant: CCC1=NC(O)(CCl)NC1
product: CCC(=N)CNC(=O)CCl
reaction energy: -26 ± 3 kJ/mol

reactant: CCC1=NC(O)(CCl)NC1
product: CCC1=NC(CCl)=NC1.O
reaction energy: 35 ± 3 kJ/mol

reactant: CCC1=NC(O)(CCl)NC1
product: CCC1=NC(=O)NC1.CCl
reaction energy: -3 ± 3 kJ/mol

reactant: CCC1=NC(O)(CCl)NC1
product: CCC(=N)C/N=C(/O)CCl
reaction energy: 46 ± 3 kJ/mol

reactant: O=C(F)OC1(Br)CC1
product: C=C(Br)COC(=O)F
reaction energy: -41 ± 2 kJ/mol

reactant: O=C(F)OC1(Br)CC1
product: O=C(F)Br.O=C1CC1
reaction energy: 131 ± 2 kJ/mol

reactant: O=C(F)OC1(Br)CC1
product: BrC1=CC1.O=C(O)F
reaction energy: 161 ± 2 kJ/mol

reactant: O=C(F)OC1(Br)CC1
product: O=C(F)CCC(=O)Br
reaction energy: -128 ± 2 kJ/mol

reactant: O=C(F)OC1(Br)CC1
product: C/C=C(/Br)OC(=O)F
reaction energy: -30 ± 2 kJ/mol

reactant: COC(N=N)NO
product: COC(N=[NH2+])N[O-]
reaction energy: 69 ± 2 kJ/mol

reactant: COC(N=N)NO
product: CO.N#N.[CH]NO
reaction energy: -16 ± 2 kJ/mol

reactant: COC(N=N)NO
product: C=O.N/N=C/NO
reaction energy: 31 ± 2 kJ/mol

reactant: COC(N=N)NO
product: CO/C=N\O.N=N
reaction energy: 52 ± 2 kJ/mol

reactant: COC(N=N)NO
product: COC(=N)N=N.O
reaction energy: -143 ± 2 kJ/mol

reactant: COC(N=N)NO
product: CO/C(=N/N)NO
reaction energy: -59 ± 2 kJ/mol

reactant: C=CC1=C=CCOC1=O
product: C=CC#CC=C.O=C=O
reaction energy: -123 ± 2 kJ/mol

reactant: C=CC1=C=CCOC1=O
product: C#CC(=C=O)C=C.C=O
reaction energy: 97 ± 2 kJ/mol

reactant: C=CC1=C=CCOC1=O
product: C=CC1=C2CC2OC1=O
reaction energy: 5 ± 2 kJ/mol

reactant: CC1=COCCO1
product: C=C.CC(=O)C=O
reaction energy: 54 ± 1 kJ/mol

reactant: C=CP(C#N)SSC
product: CSS/P=C/CC#N
reaction energy: 10 ± 2 kJ/mol

reactant: C=CP(C#N)SSC
product: C=CSP(C#N)SC
reaction energy: -18 ± 2 kJ/mol

reactant: C=CP(C#N)SSC
product: C=C.C=S.N#CP=S
reaction energy: 229 ± 2 kJ/mol

reactant: C=CP(C#N)SSC
product: C=CP(S)C#N.C=S
reaction energy: 139 ± 2 kJ/mol

reactant: C=CP(C#N)SSC
product: C#C.CSSP=C=N
reaction energy: 250 ± 2 kJ/mol

reactant: C=CP(C#N)SSC
product: N#CP1CCCSS1
reaction energy: -87 ± 2 kJ/mol

reactant: C=CP(C#N)SSC
product: C=CP1SSCC1=N
reaction energy: 5 ± 2 kJ/mol

reactant: C=C(C)C(C=O)(OC)C(C)=O
product: C=O.CC(=O)C(C=O)=C(C)C
reaction energy: 17 ± 2 kJ/mol

reactant: C=C(C)C(C=O)(OC)C(C)=O
product: COC1(C=O)C(=O)CC1(C)C
reaction energy: 7 ± 2 kJ/mol

reactant: C=C(C)C(C=O)(OC)C(C)=O
product: C=C(C)[C@]1(OC)C(=C)O[C@@H]1O
reaction energy: 86 ± 2 kJ/mol

reactant: C=C(C)C(C=O)(OC)C(C)=O
product: C=C1COCC1(OC)C(C)=O
reaction energy: 5 ± 2 kJ/mol